Calculated reactions, lowest barriers found (electronic energies, gas phase; products apart; from a machine-learned potential)

# CC#C/C=[O+]\[O-]
1. CC1=C=COO1; ΔE -19.4 ± 0.2 kcal/mol, barrier 6.6 ± 0.2 kcal/mol  (ring closure (ring of 5))
2. C=C=C=COO; ΔE -10.2 ± 0.3 kcal/mol, barrier 39.9 ± 0.3 kcal/mol  ([1,6] hydrogen shift)
# CCN1C(O)=C1/C(C)=C/N
1. CC/N=C([C]O)\C(C)=C\N; ΔE -12.0 ± 0.7 kcal/mol, barrier 14.4 ± 0.7 kcal/mol  (ring opening)
# C/C=C(\Br)C(=C=O)CP
1. C=P.CCC(Br)=C=C=O; ΔE +36.0 ± 0.6 kcal/mol, barrier 53.3 ± 0.6 kcal/mol
2. CCC1(Br)PCC1=C=O; ΔE -2.9 ± 0.6 kcal/mol, barrier 80.6 ± 0.6 kcal/mol
3. C[C@H]1PCC(=C=O)[C@@H]1Br; ΔE -19.6 ± 0.6 kcal/mol, barrier 84.3 ± 0.7 kcal/mol
# CC(C#N)OCP
1. C=P.CC(O)C#N; ΔE +14.6 ± 0.5 kcal/mol, barrier 54.8 ± 0.5 kcal/mol
2. CC=C=N.O=CP; ΔE +31.4 ± 0.5 kcal/mol, barrier 61.2 ± 0.5 kcal/mol
3. C=[PH2]OC(C)C#N; ΔE +7.9 ± 0.5 kcal/mol, barrier 64.7 ± 0.5 kcal/mol  ([1,2] shift of a group)
4. C=O.CC=C=NP; ΔE +31.8 ± 0.5 kcal/mol, barrier 76.9 ± 2.1 kcal/mol  (loss of formaldehyde)
5. C[C@H]1[C]N[C@@H](P)O1; ΔE +31.1 ± 0.5 kcal/mol, barrier 78.0 ± 0.5 kcal/mol
# CCC1C=C(NC)C(Cl)=C=N1
1. CC/C=C/C(NC)=C(/Cl)C#N; ΔE -46.5 ± 0.8 kcal/mol, barrier 13.7 ± 0.8 kcal/mol  (ring opening)
2. CCc1cc(NC)c(Cl)cn1; ΔE -79.3 ± 0.8 kcal/mol, barrier 52.2 ± 0.8 kcal/mol  ([1,5] hydrogen shift)
3. CCC1=N[C]C(Cl)C(NC)=C1; ΔE +4.8 ± 2.2 kcal/mol, barrier 62.9 ± 2.1 kcal/mol  ([1,4] hydrogen shift)
4. C=[NH+]C1=CC(CC)[N-]C=C1Cl; ΔE -1.1 ± 2.1 kcal/mol, barrier 89.8 ± 2.3 kcal/mol  ([1,5] hydrogen shift)
# [O-]/[O+]=C/Br
1. BrC1OO1; ΔE -29.3 ± 0.3 kcal/mol, barrier 13.0 ± 0.3 kcal/mol  (ring closure (ring of 3))
2. OO[C]Br; ΔE +0.1 ± 0.3 kcal/mol, barrier 25.9 ± 0.3 kcal/mol  ([1,3] hydrogen shift)